Isomers by computed energy, kcal/mol (gas phase, electronic energies; best shapes found; from a machine-learned potential)

isomer,energy
O=C1CC(O)=CS1,0.0
CC(=O)C1SC1=O,15.2 ± 0.5
O=C1CC(=O)C1S,21.8 ± 0.5
O=C1C=C(O)C1S,23.7 ± 0.5
C=C(O)SC=C=O,30.6 ± 0.5
O=C1C[C@]2(O)S[C@H]12,30.7 ± 0.5
[O-]C1=C[S+]=C(O)C1,36.9 ± 0.5

isomer,energy
C=C(Cl)/C(C)=N/N(C)C,0.0
CCC(Cl)=C=NN(C)C,12.3 ± 0.6
CC1=C(Cl)CN1N(C)C,18.0 ± 0.6

isomer,energy
CC1=NC(C)(O)C(C)=C1O,0.0
C=C1NC(C)(O)C(C)=C1O,2.7 ± 0.7
C=C(NC(C)=O)/C(O)=C/C,3.2 ± 0.7
CC(=N)/C(O)=C(/C)C(C)=O,5.3 ± 0.7
C=C(N)/C(O)=C(/C)C(C)=O,11.4 ± 0.7

isomer,energy
N#CC#CCC=C=C=O,0.0
C=CC#COC#CC#N,42.0 ± 0.6
C=C=C=[C-][O+]=C=CC#N,85.2 ± 2.1

isomer,energy
C=C/C(C)=C1\COC(=C)C1,0.0
C=CC(C)(C=C=O)C(=C)C,7.8 ± 0.4
C#COC/C(C)=C(/C)C=C,44.9 ± 0.4

isomer,energy
CC1=C(C)[C@H](C)[C@H](C)O1,0.0
CC/C(C)=C(/C)C(C)=O,3.0 ± 0.4
C/C=C(C)\C(C)=C(\C)O,8.9 ± 0.4
C/C(O)=C(\C)C1(C)CC1,22.0 ± 0.4
C/C=C(/C)[C@]1(C)O[C@H]1C,24.2 ± 0.4